Computed barriers for different R in [R]C=C=C with hydroxyborane (gas phase, electronic energies; reactants and products apart; lowest routes found; ±0.4 kcal/mol)

R = chloro: BO.C=C=CCl → C=C=C(Cl)BO.[H][H]

barrier relative to R = H, reaction energy (kcal/mol)
- methylthio  -0.9  -4.7
- H  0.0  -4.4
- bromo  0.3  -7.7
- methyl  0.4  -4.1
- chloro  0.8  -4.8
(R = H: 37.5 kcal/mol)